Loss of formic acid: 6 computed examples (gas phase, no zero-point energy; closed-shell steps only; machine-learned potential)

(barrier; kJ/mol)
- CSC/C(=C\O)OC=O → CSC=C=CO.O=CO: 256 ± 3
- C#C[SiH](C)C(C)(C)OC=O → C#C[SiH](C)C(=C)C.O=CO: 200 ± 3
- C=C=C(OCC)C(=S)OCO → C=C=C(C=S)OCC.O=CO: 257 ± 3
- NC#CCOCO → C=C=CN.O=CO: 187 ± 2
- C/C=C(/N)C(=N)OC=O → C/C=C(/N)C#N.O=CO: 92 ± 3
- OC(OF)C1=COC1 → FC1=COC1.O=CO: 166 ± 9